Easiest reactions found, calculated (electronic energies, gas phase; products apart; closed-shell steps only)

C=C(F)[C@]1([SiH3])C[C@@H]1CC
1. C/C=C/C/C([SiH3])=C(\C)F; activation energy 37.1 ± 0.7 kcal/mol, ΔE = -6.9 ± 0.6 kcal/mol
2. C/C=C\C/C([SiH3])=C(\C)F; activation energy 37.9 ± 0.7 kcal/mol, ΔE = -6.5 ± 0.6 kcal/mol
3. CC/C=C/C([SiH3])=C(\C)F; activation energy 66.1 ± 2.1 kcal/mol, ΔE = -9.8 ± 0.6 kcal/mol
4. F[C@H]1CCC[C@H]2C[C@]21[SiH3]; activation energy 120.7 ± 0.7 kcal/mol, ΔE = -16.7 ± 0.6 kcal/mol

CC(=O)C(=C=O)C=N
1. CC(=O)C1=CNC1=O; activation energy 19.2 ± 0.6 kcal/mol, ΔE = 12.4 ± 0.6 kcal/mol
2. C=C([O-])C(=C=O)C=[NH2+]; activation energy 41.1 ± 0.6 kcal/mol, ΔE = 38.9 ± 0.6 kcal/mol
3. CC(=O)C=C=N.[C-]#[O+]; activation energy 77.6 ± 0.6 kcal/mol, ΔE = 11.2 ± 0.6 kcal/mol
4. C=C=O.N=CC=C=O; activation energy 80.0 ± 0.6 kcal/mol, ΔE = 33.8 ± 0.6 kcal/mol
5. CC(=O)C([C]N)=C=O; activation energy 83.9 ± 0.6 kcal/mol, ΔE = 28.3 ± 0.6 kcal/mol
6. N=CC1C(=O)CC1=O; activation energy 89.4 ± 0.6 kcal/mol, ΔE = 14.7 ± 0.6 kcal/mol
7. C.O=C=C=C=O.[C-]#[NH+]; activation energy 91.3 ± 0.6 kcal/mol, ΔE = 42.3 ± 0.6 kcal/mol

CC1CSCCCO1
1. C/C=C/SCCCO; activation energy 70.8 ± 0.6 kcal/mol, ΔE = 11.0 ± 0.6 kcal/mol
2. C=CCSCC(C)O; activation energy 72.2 ± 0.6 kcal/mol, ΔE = 9.3 ± 0.6 kcal/mol
3. C=CCOC(C)CS; activation energy 78.7 ± 2.1 kcal/mol, ΔE = 18.7 ± 0.6 kcal/mol
4. CC1(C)OCCCS1; activation energy 80.5 ± 0.6 kcal/mol, ΔE = -4.3 ± 0.6 kcal/mol
5. C[C@H]1CSC[C@H](C)O1; activation energy 98.0 ± 0.6 kcal/mol, ΔE = -4.8 ± 0.6 kcal/mol

CO/C(O)=C(/C)CF
1. CC(=C=O)CF.CO; activation energy 41.8 ± 0.6 kcal/mol, ΔE = 14.8 ± 0.6 kcal/mol
2. COC(=O)C(C)CF; activation energy 50.8 ± 0.6 kcal/mol, ΔE = -27.1 ± 0.6 kcal/mol
3. C=C(CF)C(=O)OC.[H][H]; activation energy 54.2 ± 0.6 kcal/mol, ΔE = 9.0 ± 0.6 kcal/mol
4. CC(C)(CF)C(=O)O; activation energy 66.3 ± 0.6 kcal/mol, ΔE = -38.6 ± 0.6 kcal/mol

C=C=NOC(C)(F)SC
1. C=C=NOC(=C)SC.F; activation energy 60.6 ± 0.6 kcal/mol, ΔE = 20.0 ± 0.6 kcal/mol
2. C=C(F)SC.C=CN=O; activation energy 64.3 ± 0.6 kcal/mol, ΔE = 24.0 ± 0.6 kcal/mol

C=CC[C@H](C=O)O[C@@H](C)N
1. C[C@@H](N)O[C@@H]1C=CC[C@@H]1O; activation energy 62.0 ± 0.7 kcal/mol, ΔE = -9.8 ± 0.7 kcal/mol
2. C[C@@H](N)O[C@@H]1CCCC1=O; activation energy 63.0 ± 0.7 kcal/mol, ΔE = -23.1 ± 0.7 kcal/mol
3. C=C/C=C/C=O.CC(N)O; activation energy 69.0 ± 0.7 kcal/mol, ΔE = 9.2 ± 0.7 kcal/mol
4. C[C@@H](N)O[C@@H]1C=CCOC1; activation energy 70.4 ± 0.7 kcal/mol, ΔE = -1.3 ± 0.7 kcal/mol